Computed reactions, easiest found (gas phase, no zero-point energy; reactants and products apart; closed-shell steps only)

product, barrier, reaction energy (eV)

Start: CC(=O)Cl.O=COO
CC(O)(Cl)OOC=O	1.80 ± 0.02	-0.20 ± 0.02  (addition)
CC(Cl)(OO)OC=O	2.46 ± 0.03	0.07 ± 0.02
Start: O=C(Cl)Cc1ccncc1.Oc1ccccc1
OC(Cl)(Cc1ccncc1)Oc1ccccc1	1.74 ± 0.05	-0.16 ± 0.05  (addition)
Start: NC(=O)CC(=O)Cl.Oc1ccccc1
N[C@@](O)(CC(=O)Cl)[C@@H]1C=CC=CC1=O	1.50 ± 0.04	0.65 ± 0.04  (addition)
N=C(CC(=O)Cl)OC1C=C(O)C=CC1	2.35 ± 0.05	1.28 ± 0.04  (addition)
N[C@@]1(CC(=O)Cl)O[C@@H]2C=C[C@H]1C(O)=C2	2.41 ± 0.04	1.51 ± 0.04  ([4+2] cycloaddition)
N[C@@]1(CC(=O)Cl)O[C@@H]2C=C[C@H]1C=C2O	2.67 ± 0.04	1.67 ± 0.04  ([4+2] cycloaddition)
O=C(Cl)CC(=O)NC1C=C(O)C=CC1	2.96 ± 0.04	0.57 ± 0.04  (addition)
Start: O=CCC(=O)Cl.Oc1ccccc1
O=CC[C@@](O)(Cl)[C@@H]1C=CC=CC1=O	1.27 ± 0.04	0.26 ± 0.04  (addition)
O=C/C=C(/O)Cl.O=C1C=CCC=C1	2.10 ± 0.04	1.27 ± 0.04
O=C/C=C(\Cl)OC1C=CC(O)=CC1	2.50 ± 0.04	1.42 ± 0.04  (addition)
CC=O.O=C(Cl)Oc1ccccc1	3.68 ± 0.04	-0.06 ± 0.04
Start: O=C(Cl)CCF.Oc1ccccc1
Cl.O=C(CCF)Oc1ccccc1	0.90 ± 0.04	-0.30 ± 0.04
OC1=C[C@@H]2C=C[C@H]1[C@](Cl)(CCF)O2	1.96 ± 0.04	1.22 ± 0.04  ([4+2] cycloaddition)
OC1=C[C@@H]2C=C[C@H]1O[C@]2(Cl)CCF	2.16 ± 0.04	1.30 ± 0.04  ([4+2] cycloaddition)
O[C@]12C=C[C@H](C=C1)O[C@@]2(Cl)CCF	2.19 ± 0.04	1.44 ± 0.04  ([4+2] cycloaddition)
OC1(O/C(Cl)=C\CF)C=CC=CC1	2.51 ± 0.04	1.48 ± 0.04  (addition)
O=C(Cl)[C@@H](CF)[C@@H]1C=CCC=C1O	3.08 ± 0.04	0.49 ± 0.04  (addition)
Start: C#CCC(=O)Cl.Oc1ccccc1
C#CC[C@@](O)(Cl)[C@@H]1C=CC=CC1=O	1.20 ± 0.04	0.33 ± 0.04  (addition)
C=C(CC(=O)Cl)C1C=CC=CC1=O	1.55 ± 0.04	-0.85 ± 0.04  (addition)
C#CC[C@@]1(Cl)O[C@H]2C=C[C@@H]1C=C2O	2.07 ± 0.04	1.18 ± 0.04  ([4+2] cycloaddition)
C#C[C@@H](C(=O)Cl)[C@@H]1C=CCC(O)=C1	2.49 ± 0.05	0.39 ± 0.04  (addition)
Start: O=C(Cl)CS.Oc1ccccc1
O=C1C=CC=C[C@@H]1[C@](O)(Cl)CS	1.12 ± 0.04	0.31 ± 0.04  (addition)
OC1=C[C@@H]2C=C[C@H]1[C@@](Cl)(CS)O2	1.93 ± 0.04	1.12 ± 0.04  ([4+2] cycloaddition)
O=C(Cl)CSC1C=CC=C(O)C1	2.09 ± 0.04	0.33 ± 0.04  (addition)
OC1=CC=CC(O/C(Cl)=C\S)C1	2.19 ± 0.04	1.51 ± 0.04  (addition)
O=C(Cl)CSC1C=CC(O)=CC1	2.42 ± 0.10	0.33 ± 0.04  (addition)
O=C(Cl)CSC1CC=CC=C1O	2.47 ± 0.09	0.34 ± 0.04  (addition)
O=C1C=CC=C[C@@H]1O[C@H](Cl)CS	2.66 ± 0.04	0.91 ± 0.04  (addition)
Start: C=P.CP(C)CC(=O)Cl
CP(C)CC(=O)CPCl	1.15 ± 0.03	-1.65 ± 0.03
CPO/C(Cl)=C/P(C)C	1.18 ± 0.03	-0.63 ± 0.03  (addition)
CP(C)CC(=O)PCCl	1.50 ± 0.03	-0.73 ± 0.03
CP(C)/C=C(\Cl)OCP	1.67 ± 0.03	0.30 ± 0.03  (addition)
C=PC(=O)CP(C)C.Cl	1.94 ± 0.03	0.02 ± 0.03
CP(C)C1(Cl)CCPO1	2.15 ± 0.03	-1.46 ± 0.03
CP1CPCC(O)(Cl)C1	2.37 ± 0.03	-1.40 ± 0.03